Easiest reactions found, calculated (gas phase, no zero-point energy; reactants and products apart; closed-shell steps only)

{
  "reactant": "O=S(=O)(Cl)CF.[CH2-][S+](C)C",
  "reactions_kcal_mol": [
    {
      "product": "[CH2-][S+](C)CS(=O)(O)(Cl)CF",
      "barrier": 78.5,
      "reaction_energy": 40.1,
      "error": 1.0,
      "type": "addition"
    }
  ]
}

---

{
  "reactant": "C=C1CC(O)O1.NCC1=CC1",
  "reactions_kcal_mol": [
    {
      "product": "CC(=O)CC=O.NCC1=CC1",
      "barrier": 9.3,
      "reaction_energy": -22.1,
      "error": 0.8
    }
  ]
}

---

{
  "reactant": "C=C[C@H]1C[C@@H](C)C[C@]1(C)Br",
  "reactions_kcal_mol": [
    {
      "product": "Br.C=C[C@H]1C[C@@H](C)C=C1C",
      "barrier": 46.4,
      "reaction_energy": 18.8,
      "error": 0.7,
      "type": "loss of hydrogen bromide"
    },
    {
      "product": "C=C(Br)CC(C)C/C=C/C",
      "barrier": 55.3,
      "reaction_energy": 17.5,
      "error": 0.7
    },
    {
      "product": "C=C(Br)CC(C)C/C=C\\C",
      "barrier": 57.6,
      "reaction_energy": 18.4,
      "error": 0.7
    },
    {
      "product": "C=CCCC(C)CC(=C)Br",
      "barrier": 99.2,
      "reaction_energy": 19.8,
      "error": 0.7
    }
  ]
}

---

{
  "reactant": "NCc1ncc[nH]1.O=C(O)CP",
  "reactions_kcal_mol": [
    {
      "product": "NCC1(PCC(=O)O)N=CCN1",
      "barrier": 42.1,
      "reaction_energy": 4.5,
      "error": 0.9,
      "type": "addition"
    },
    {
      "product": "NCC1=NCC(O/C(O)=C\\P)N1",
      "barrier": 50.2,
      "reaction_energy": 27.0,
      "error": 0.8,
      "type": "addition"
    },
    {
      "product": "NCC1=NCC(PCC(=O)O)N1",
      "barrier": 55.2,
      "reaction_energy": -3.0,
      "error": 0.8,
      "type": "addition"
    }
  ]
}

---

{
  "reactant": "CCC1(C)CC(SN)=N1",
  "reactions_kcal_mol": [
    {
      "product": "CCC1(C)CC(=S=N)N1",
      "barrier": 31.1,
      "reaction_energy": 23.9,
      "error": 0.7,
      "type": "[1,4] hydrogen shift"
    },
    {
      "product": "C=C(/N=C(/C)CC)SN",
      "barrier": 38.7,
      "reaction_energy": 1.3,
      "error": 0.7,
      "type": "ring opening"
    },
    {
      "product": "C=C(C)CC.N#CSN",
      "barrier": 58.7,
      "reaction_energy": 10.0,
      "error": 2.1,
      "type": "retro-[2+2] cycloaddition"
    },
    {
      "product": "C=C.CC1=NC(SN)C1",
      "barrier": 67.0,
      "reaction_energy": 31.9,
      "error": 0.7,
      "type": "loss of ethylene"
    },
    {
      "product": "C=C(CC)CC(=N)SN",
      "barrier": 77.1,
      "reaction_energy": -5.9,
      "error": 0.7
    },
    {
      "product": "CC/C(C)=N/C(=S)CN",
      "barrier": 84.8,
      "reaction_energy": -13.9,
      "error": 2.1
    }
  ]
}

---

{
  "reactant": "CC(=O)C(C)COCCF",
  "reactions_kcal_mol": [
    {
      "product": "C=COCC(C)C(C)=O.F",
      "barrier": 68.3,
      "reaction_energy": 7.8,
      "error": 0.7,
      "type": "loss of hydrogen fluoride"
    },
    {
      "product": "C=CC(C)=O.COCCF",
      "barrier": 79.0,
      "reaction_energy": 26.8,
      "error": 2.1
    },
    {
      "product": "CC(=O)C1(C)CCOC1.F",
      "barrier": 87.9,
      "reaction_energy": -5.6,
      "error": 0.7,
      "type": "loss of hydrogen fluoride"
    },
    {
      "product": "C=C=O.CCCOCCF",
      "barrier": 88.3,
      "reaction_energy": 29.0,
      "error": 0.7,
      "type": "loss of ketene"
    },
    {
      "product": "CCC(OCCF)C(C)=O",
      "barrier": 89.8,
      "reaction_energy": 0.8,
      "error": 0.7
    }
  ]
}